Lowest calculated barriers found (gas phase, electronic energies; reactants and products apart; closed-shell steps only)

reactant: O=NCCOP.OC1(F)CBC1
product: O=NCC[OH+][BH-]1CC(O)(F)C1P
barrier: 309 ± 4 kJ/mol
reaction energy: -74 ± 4 kJ/mol

reactant: O=NCCOP.OC1(F)CBC1
product: FC1CBC1.O=NCCOPO
barrier: 375 ± 4 kJ/mol
reaction energy: -76 ± 4 kJ/mol

* * *

reactant: N#CCCC=C=N
product: C=C=NC(=N)C=C
barrier: 206 ± 2 kJ/mol
reaction energy: 74 ± 2 kJ/mol

reactant: N#CCCC=C=N
product: N#CCCCC#N
barrier: 271 ± 2 kJ/mol
reaction energy: -111 ± 2 kJ/mol

reactant: N#CCCC=C=N
product: N=C1N=C2CCC12
barrier: 314 ± 2 kJ/mol
reaction energy: 185 ± 2 kJ/mol

reactant: N#CCCC=C=N
product: C=CC#N.CC#N
barrier: 329 ± 2 kJ/mol
reaction energy: -13 ± 2 kJ/mol

reactant: N#CCCC=C=N
product: C#N.C=CC=C=N
barrier: 364 ± 9 kJ/mol
reaction energy: 115 ± 2 kJ/mol

reactant: N#CCCC=C=N
product: N=C=CCC=C=N
barrier: 393 ± 2 kJ/mol
reaction energy: 116 ± 2 kJ/mol

* * *

reactant: CC(=O)NN(C(=O)O)C(=O)O
product: C/C(O)=[NH+]/N=C(/[O-])O.O=C=O
barrier: 82 ± 3 kJ/mol
reaction energy: 39 ± 3 kJ/mol

reactant: CC(=O)NN(C(=O)O)C(=O)O
product: C/C(O)=N\N(C(=O)O)C(=O)O
barrier: 189 ± 3 kJ/mol
reaction energy: 43 ± 3 kJ/mol

reactant: CC(=O)NN(C(=O)O)C(=O)O
product: C=C(O)NN(C(=O)O)C(=O)O
barrier: 298 ± 3 kJ/mol
reaction energy: 89 ± 3 kJ/mol

reactant: CC(=O)NN(C(=O)O)C(=O)O
product: C.O=C=NN(C(=O)O)C(=O)O
barrier: 358 ± 3 kJ/mol
reaction energy: 101 ± 3 kJ/mol

* * *

reactant: C=CCNC(=O)O
product: C=CCN.O=C=O
barrier: 183 ± 2 kJ/mol
reaction energy: 22 ± 2 kJ/mol

reactant: C=CCNC(=O)O
product: C=CCN=C(O)O
barrier: 218 ± 2 kJ/mol
reaction energy: 85 ± 2 kJ/mol

reactant: C=CCNC(=O)O
product: C=CCOC(=N)O
barrier: 242 ± 2 kJ/mol
reaction energy: 95 ± 2 kJ/mol

reactant: C=CCNC(=O)O
product: C=CCN=C=O.O
barrier: 245 ± 2 kJ/mol
reaction energy: 97 ± 2 kJ/mol

reactant: C=CCNC(=O)O
product: CC1CNC(=O)O1
barrier: 266 ± 2 kJ/mol
reaction energy: -38 ± 2 kJ/mol

reactant: C=CCNC(=O)O
product: CC1CN1C(=O)O
barrier: 314 ± 2 kJ/mol
reaction energy: 62 ± 2 kJ/mol

reactant: C=CCNC(=O)O
product: CC1CN=C(O)O1
barrier: 327 ± 2 kJ/mol
reaction energy: 27 ± 2 kJ/mol

reactant: C=CCNC(=O)O
product: OC1=NCCCO1
barrier: 334 ± 2 kJ/mol
reaction energy: 34 ± 2 kJ/mol